Calculated reaction energies (gas phase, no zero-point energy; products apart; closed-shell steps only; machine-learned potential, ±2 kJ/mol)

{
 "reactant": "C=C(Br)C(C)(N)CC",
 "reactions_kj_mol": [
  {
   "product": "C/C(N)=C(\\C)Br.C=C",
   "reaction_energy": 84,
   "type": "loss of ethylene"
  },
  {
   "product": "Br.C#CC(C)(N)CC",
   "reaction_energy": 138,
   "type": "loss of hydrogen bromide"
  },
  {
   "product": "C=C(Br)C(=C)CC.N",
   "reaction_energy": 67,
   "type": "loss of ammonia"
  },
  {
   "product": "C=C(Br)C(C)([NH3+])[CH-]C",
   "reaction_energy": 307,
   "type": "[1,3] hydrogen shift"
  },
  {
   "product": "C=C(Br)/C(C)=C\\C.N",
   "reaction_energy": 63,
   "type": "loss of ammonia"
  },
  {
   "product": "CC[C@@]1(C)N[C@@]1(C)Br",
   "reaction_energy": 32
  },
  {
   "product": "C[C@]1(Br)CC[C@@]1(C)N",
   "reaction_energy": -8
  },
  {
   "product": "C.C=C(Br)C(=N)CC",
   "reaction_energy": 60,
   "type": "loss of methane"
  },
  {
   "product": "C=C(Br)C(C)=N.CC",
   "reaction_energy": 66,
   "type": "loss of ethane"
  }
 ]
}
{
 "reactant": "C/C=C\\C(O)=C(/O)F",
 "reactions_kj_mol": [
  {
   "product": "CC/C=C(/O)C(=O)F",
   "reaction_energy": -106,
   "type": "[1,5] hydrogen shift"
  },
  {
   "product": "C=C/C=C(/O)C(O)F",
   "reaction_energy": -24,
   "type": "[1,5] hydrogen shift"
  },
  {
   "product": "C/C=C\\C(O)=C=O.F",
   "reaction_energy": 67,
   "type": "loss of hydrogen fluoride"
  }
 ]
}
{
 "reactant": "CC1=C(N(C)C=C=N)[SiH2]OC1",
 "reactions_kj_mol": [
  {
   "product": "C=C1CO[SiH2][C@@]12[C@@H](C=N)N2C",
   "reaction_energy": 6
  },
  {
   "product": "CC1=C(N(C)CC#N)[SiH2]OC1",
   "reaction_energy": -111
  },
  {
   "product": "CC1=C(N(C)C2C=N2)[SiH2]OC1",
   "reaction_energy": 50
  }
 ]
}
{
 "reactant": "CC(C)=C=C1NCSC1C",
 "reactions_kj_mol": [
  {
   "product": "CC(C)=CC1=NCSC1C",
   "reaction_energy": -102,
   "type": "[1,3] hydrogen shift"
  },
  {
   "product": "C=NC(=C=C(C)C)C(C)S",
   "reaction_energy": 53
  },
  {
   "product": "C/C=C(\\C=C(C)C)NC=S",
   "reaction_energy": -69
  },
  {
   "product": "C.CC#CC1=NCSC1C",
   "reaction_energy": 38,
   "type": "loss of methane"
  }
 ]
}